Calculated reactions and barriers (electronic energies, gas phase; products apart; closed-shell steps only; from a machine-learned potential, ±0.018 eV)

reactant: C[C@@H]1CC(=[O:4])[C@@:3]1(C)[CH2:2]C#[CH:1]
product: CC1CC([O:4][CH:1]=C=[CH2:2])=[C:3]1C
bonds: broken C2–C3; formed C1–O4
barrier: 2.42 eV
reaction energy: 1.13 eV

reactant: C[C@@:3]1([CH2:2]C#[CH:1])C(=O)C[C@H:4]1C
product: C(=[CH2:1])=[CH2:2].C[C:3]1=[C:4](C)CC1=O
bonds: broken C2–C3, C4–H5; formed C1–H5
barrier: 2.46 eV
reaction energy: 0.88 eV

reactant: C[C@@H]1CC(=O)[C@:3]1([CH2:2]C#[CH:1])[CH3:4]
product: C(=[CH2:1])=[CH2:2].CC1CC(=O)[C:3]1=[CH2:4]
bonds: broken C2–C3, C4–H5; formed C1–H5
barrier: 2.54 eV
reaction energy: 1.16 eV

reactant: C#C[CH2:1][C@@:2]1(C)[C@H](C)C[C:3]1=O
product: C#C/[CH:1]=[C:2](/C)C(C)C[CH:3]=O
bonds: broken C1–H4, C2–C3; formed C3–H4
barrier: 3.26 eV
reaction energy: 0.03 eV

reactant: C#CC[C@@:1]1(C)[C@H](C)[CH2:3][C:2]1=O
product: C#CC[C@@:1]1(C)[C@H](C)[C@@H:3]1[CH:2]=O
bonds: broken C1–C2, C3–H4; formed C1–C3, C2–H4
barrier: 3.52 eV
reaction energy: 0.37 eV

reactant: C[C@@H]1C[C:3](=[O:4])[C@@]1(C)[CH2:2]C#[CH:1]
product: C[C@@H]1C[C@H:3]2[C@@]1(C)[CH:2]=C=[CH:1][O:4]2
bonds: broken C2–H5; formed C1–O4, C3–H5
barrier: 3.57 eV
reaction energy: 1.84 eV